Loss of water: 16 computed examples (gas phase, electronic energies; products apart; closed-shell steps only; machine-learned potential, ±0.6 kcal/mol)

(reaction energy, barrier; kcal/mol)
OC#CC(O)(O)CF | O.O=C=C=C(O)CF | -12 | 43
CC(C)(P)C(O)S | CC(C)(P)C=S.O | 12 | 40
C=C(C)C1=CC(O)CC1 | C=C(C)C1=CCC=C1.O | 10 | 65
CB(S)CC(N)O | CB(S)/C=C/N.O | 6 | 52
OCP1C=CCC1O | O.OCP1=CC=CC=1 | 5 | 62
CCCOC(C)(O)F | C=C(F)OCCC.O | 28 | 74
C=CC(O)(CO)CO | C=C=C(CO)CO.O | 28 | 76
C[C@@H](Cl)[C@](C)(F)[C@H](F)CO | C=C(F)[C@@](C)(F)[C@@H](C)Cl.O | 11 | 74
C/C=C1\[C@@H](CC)[C@]1(C)O | C/C=C1C(C)=C/1CC.O | 23 | 71
C/C(CN)=C(/Cl)C(C)O | C=C(CN)/C(Cl)=C/C.O | 11 | 66
CC(O)/C=C\N | C/C=C/C=N.O | 9 | 38
CN1O[C@@H](O)[C@@H]2C[C@@H]21 | CN1OC=C2CC21.O | 56 | 80
O=C(O)CO[C@]12C[C@H]1C2 | O.O=C=CO[C@]12C[C@H]1C2 | 47 | 82
N=CP1CC(NO)C1=O | N=CP1CC(=N)C1=O.O | -27 | 55
NO/C(=C\F)C(O)S | NO/C(C=S)=C\F.O | 10 | 45
C=C(N)[C@@](C)(Br)[C@H](O)N[SiH3] | C=C(N)C(C)(Br)/C=N/[SiH3].O | 16 | 59